[1,5] shift of a group, calculated reaction energy and barrier (electronic energies, gas phase; closed-shell steps only)

reaction energy, barrier in kcal/mol
C/C(=C/C(N)S)N=O>>CC(/C=C\N)=N/OS  -2 ± 1  29 ± 1
NC/C(C=O)=C1\CN1>>N=C1C[NH2+]C/C1=C/[O-]  -4 ± 1  32 ± 1
CN1CC(CO)=C1C=C=O>>C=C1CN(C)/C1=C/C(=O)O  -35 ± 1  34 ± 1
O=NC(=S)C#CC1(F)CC1>>O=NC1=C=C=C(F)CCS1  -4 ± 2  48 ± 2
C=C/C=C1\COC1(Cl)C(C)=O>>CC(=O)C/C=C\C1=C(Cl)OC1  2 ± 1  67 ± 2
NC1=C2CSC2C(O)=C1>>NC1=CC(O)=CC12CS2  -14 ± 1  22 ± 1
CC1(CS)NC=CC1=N>>CC1(CS)N/C1=C/C=N  38 ± 1  65 ± 1
C=C1CCC(=O)/C1=C1/NC1=S>>C=C1CCC2=C1C(=N)C(=S)O2  -33 ± 1  14 ± 1
[BH3-][N+]#C/C=C\NC(C)=O>>[BH3-][N+](=C=CC=N)C(C)=O  40 ± 1  72 ± 1
C=C=C(C)/C(C)=N\OC>>C=C(C)/C(C)=C(/C)N=O  -9 ± 2  59 ± 1
CC1CN=CC1=S>>C=N/C=C1/SC1C  29 ± 1  59 ± 1
CCO/C=C(\C=S)SNC>>CCS/C=C(\C=O)SNC  -15 ± 1  51 ± 1